Isomers, calculated energies in kJ/mol (gas phase, electronic energies; best shapes found; from a machine-learned potential, ±3 kJ/mol)

COC(=O)CC(N=O)[N+](=O)[O-] < COC(=O)C/C(N=O)=[N+](\[O-])O < COC(=O)C/C=[N+](\[O-])ON=O
0, 10, 76